Calculated reactions (electronic energies, gas phase; machine-learned potential)

O[C@@]12SC[C@]1(Br)S2

| product | barrier (kcal/mol) | kind |
|---|---|---|
| OC(=S)C1(Br)CS1 | 32.2 ± 0.6 |  |
| C=C(Br)SC(O)=S | 33.0 ± 2.1 |  |
| OC1(C(=S)Br)CS1 | 38.3 ± 0.5 |  |
| Br.O=C1S[C]CS1 | 55.4 ± 0.5 | loss of hydrogen bromide |

---

CC#CC1=C2CCC2C1=S

| product | barrier (kcal/mol) | kind |
|---|---|---|
| CC#CC(=C=S)C1=CCC1 | 17.0 ± 0.7 | ring opening |
| CC1=C=C2[C@@]34CC[C@H]3[C@]24S1 | 28.6 ± 0.7 |  |
| CC=C=C1C(=S)C2CC=C12 | 56.1 ± 0.7 | [1,5] hydrogen shift |

---

[BH3-][O+]=S(=O)(Cl)CC=C

| product | barrier (kcal/mol) | kind |
|---|---|---|
| BOS(=O)Cl.C=CC | 29.2 ± 0.6 | loss of propene |
| [BH3-][O+]=S(O)(Cl)=CC=C | 73.4 ± 0.6 | [1,3] hydrogen shift |

---

C/C=C/CC(=O)C(C)PO

| product | barrier (kcal/mol) | kind |
|---|---|---|
| C[C@@H]1CCC(=O)[C@@H](C)PO1 | 53.5 ± 0.7 |  |
| C/C=C/C[C@@]1(O)[C@H](C)P1O | 54.7 ± 0.7 |  |
| C/C=C/C/C(O)=C(\C)PO | 66.2 ± 0.7 | [1,3] hydrogen shift |
| CC[C@@H]1CC(=O)[C@@H](C)P1O | 71.0 ± 0.7 |  |
| C/C=C/CC(=O)CC.O=P | 73.2 ± 0.7 |  |
| C/C=C/C=C(\O)C(C)PO | 73.8 ± 0.7 | [1,3] hydrogen shift |